Computed reactant, transition state and product (gas phase, no zero-point energy; from a machine-learned potential, ±0.8 kcal/mol)

C=C=C(O)/C=C1\NNCN1C → CC1=C(O)C1C1=NNCN1C

22
reactant, positions in Å
C -2.66 2.31 -0.21
C -2.08 1.34 -0.87
C -1.50 0.36 -1.54
O -1.92 -0.01 -2.80
C -0.40 -0.47 -1.08
C 0.48 -0.11 -0.12
N 0.45 1.08 0.63
N 1.44 0.98 1.66
C 1.78 -0.42 1.69
N 1.59 -0.84 0.30
C 1.63 -2.26 0.02
H -3.54 2.14 0.40
H -2.29 3.33 -0.26
H -2.70 0.51 -3.01
H -0.28 -1.42 -1.58
H -0.46 1.30 1.01
H 2.24 1.49 1.30
H 1.10 -0.96 2.36
H 2.81 -0.57 2.01
H 2.56 -2.66 0.42
H 1.62 -2.42 -1.05
H 0.78 -2.79 0.47

22
transition state, 39 kcal/mol above the reactant
C -2.07 1.75 0.23
C -2.18 0.99 -0.95
C -1.34 0.46 -1.84
O -1.63 0.29 -3.16
C -0.24 -0.30 -1.35
C 0.55 0.04 -0.26
N 0.53 1.23 0.37
N 1.35 1.12 1.53
C 1.66 -0.30 1.67
N 1.48 -0.83 0.33
C 1.29 -2.26 0.23
H -2.85 1.63 0.97
H -1.82 2.80 0.04
H -2.51 0.64 -3.31
H -0.17 -1.31 -1.73
H -0.93 1.47 0.61
H 2.19 1.65 1.32
H 0.93 -0.76 2.36
H 2.66 -0.46 2.05
H 2.11 -2.76 0.74
H 1.30 -2.57 -0.81
H 0.34 -2.58 0.69

22
product, 10 kcal/mol relative to the reactant
C -2.88 0.68 0.04
C -1.78 0.49 -0.94
C -1.06 0.79 -1.96
O -0.77 1.50 -3.06
C -0.44 -0.24 -1.11
C 0.69 0.14 -0.21
N 1.00 1.36 0.04
N 2.11 1.32 0.96
C 2.21 -0.06 1.41
N 1.52 -0.82 0.37
C 0.98 -2.09 0.80
H -3.41 -0.25 0.20
H -3.58 1.43 -0.31
H -1.39 2.23 -3.12
H -0.44 -1.28 -1.42
H -2.47 1.00 0.99
H 2.92 1.57 0.40
H 1.66 -0.17 2.37
H 3.24 -0.37 1.55
H 1.80 -2.73 1.13
H 0.48 -2.60 -0.02
H 0.27 -1.98 1.63

Changing bonds at start, saddle and product (Å; atoms numbered as listed): N7–H16 1.01, 1.50, 3.61; C1–H16 2.71, 1.23, 1.09; C2–C5 2.48, 2.37, 1.54